Ring closure (ring of 5), calculated (gas phase, no zero-point energy; from a machine-learned potential, ±3 kJ/mol)

(barrier; kJ/mol)
N=C1C=C1C(=C=O)C(F)(Br)Br | O=C1NC2=CC2=C1C(F)(Br)Br | 63
C=COC#CCCl | ClCC1=[C-][O+]=CC1 | 192
C=C(CCC)C(=C=N)CC | CCCC1=C(CC)[C]NC1 | 180
C=C(C)N=C=CN | CC1=N[C]C(N)C1 | 178
CCCC1=C=C(F)CCC1N | CCCC1=[C-][C@@]2(F)CC[C@@H]1[NH2+]2 | 90